Calculated relative energies of isomers, kcal/mol (gas phase, no zero-point energy; best shapes found; from a machine-learned potential, ±0.8 kcal/mol)

CC(=O)Cc1ccc(OC(C)=O)s1 < CC(=O)Oc1ccc(/C=C(\C)O)s1 < C=C(O)Oc1ccc(CC(C)=O)s1
0.0, 7.5, 26.5

C=C=C(C=N)C(C)(CC)CC < CC#CC(CC)(CC)CC=N < CC#CC(N)C/C(=C\C)CC < C=C=C1C(N)CC1(CC)CC
0.0, 1.1, 4.6, 8.4